Easiest reactions found, calculated (electronic energies, gas phase; relative to the pair in contact; products in contact)

# C[O-].FCCCl
* COCCF.[Cl-], ΔE = -176 ± 2 kJ/mol, barrier 29 ± 2 kJ/mol  (substitution at carbon)
* CO.FC[CH-]Cl, ΔE = 29 ± 2 kJ/mol, barrier 38 ± 2 kJ/mol  (hydrogen transfer between molecules)

# C=[O+]C.NCCCl
* C=O.C[NH2+]CCCl, ΔE = -109 ± 2 kJ/mol, barrier 59 ± 2 kJ/mol  (substitution at carbon)

# CC(Cl)c1cccs1.O=[N+]=O
* C/C=C1\C=CC=[S+]1.O=[N+]([O-])Cl, ΔE = -48 ± 3 kJ/mol, barrier 24 ± 3 kJ/mol  (halogen transfer)
* C/C=C1\C=CC=[S+]1.O=NOCl, ΔE = -7 ± 3 kJ/mol, barrier 70 ± 3 kJ/mol  (halogen transfer)
* CC(Cl)C1=CC2=C[S+]21.O=NO, ΔE = 128 ± 3 kJ/mol, barrier 269 ± 9 kJ/mol